Substituent effects on [R]C=CC#N with ethanol (addition), computed (gas phase, no zero-point energy; relative to separate molecules; closed-shell steps only; lowest routes found; ±0.03 eV)

R = acetoxy: CC(=O)O/C=C\C#N.CCO → CCOC(=N)/C=C\OC(C)=O

R,barrier relative to R = H / eV,reaction energy / eV
dihydroxyboryl,+0.35,-0.30
H,0.00,-0.60
ethynyl,+0.08,-0.61
hydroxymethyl,+0.05,-0.56
acetoxy,+0.09,-0.56
(R = H: 2.21 eV)